Loss of carbon dioxide: 6 computed examples (electronic energies, gas phase; products apart; closed-shell steps only; ±3 kJ/mol)

(reaction energy, barrier; kJ/mol)
O=C(O)CC(=O)NCCl → C=C(O)NCCl.O=C=O: +75, 141
O=C(O)CC1NC(=O)NC1=O → CC1NC(=O)NC1=O.O=C=O: -16, 340
CNC(=O)CCC(=O)O → CCC(=O)NC.O=C=O: -13, 319
CC(C)(C)CNC(=O)CCC(=O)O → CCC(=O)NCC(C)(C)C.O=C=O: -10, 344
O=C(O)CC(=O)NCCl → CC(=O)NCCl.O=C=O: -23, 327
CC#CCC(=O)NCC(=O)O → CC#CCC(=O)NC.O=C=O: -17, 337